CS(=O)CC#N with 13 partners: lowest calculated barriers found (gas phase, electronic energies; relative to separate molecules; products in contact; closed-shell steps only; machine-learned potential, ±0.6 kcal/mol)

- hydrogen bromide → C[S+](O)CC#N.[Br-] (barrier -0.1 kcal/mol, reaction energy -0.4 kcal/mol)
- formonitrile oxide → CS(=O)Cc1ncno1 (barrier 14.4 kcal/mol, reaction energy -53.8 kcal/mol)
- dimethylborane → CBN=C(C)CS(C)=O (barrier 26.7 kcal/mol, reaction energy -33.3 kcal/mol)
- phenol → CS(=O)CC(=N)C1C=CC=CC1=O (barrier 30.5 kcal/mol, reaction energy 8.9 kcal/mol)
- hydrogen cyanide → C[S+](CC#N)/N=C\[O-] (barrier 33.8 kcal/mol, reaction energy -10.2 kcal/mol)
- boron trifluoride → C[S+](O)C=C=N[B-](F)(F)F (barrier 35.8 kcal/mol, reaction energy 10.6 kcal/mol)
- vinyl alcohol → CC(O)N=C=CS(C)=O (barrier 36.5 kcal/mol, reaction energy -2.1 kcal/mol)
- methylborane → C[BH2-]C(C#N)[S+](C)O (barrier 38.3 kcal/mol, reaction energy -4.5 kcal/mol)
- cyclopentadiene → CS(=O)C=C=NC1C=CCC1 (barrier 39.0 kcal/mol, reaction energy 7.5 kcal/mol)
- hydroxylamine → CS(=O)CC(=N)NO (barrier 41.4 kcal/mol, reaction energy -17.4 kcal/mol)
- 2-methoxybutadiene → C=C(CCN=C=CS(C)=O)OC (barrier 44.7 kcal/mol, reaction energy 5.2 kcal/mol)
- isoprene → C=C=C(C)CC(=N)CS(C)=O (barrier 47.2 kcal/mol, reaction energy 1.7 kcal/mol)
- 1-methoxybutadiene → COC=C=CCC(=N)CS(C)=O (barrier 48.2 kcal/mol, reaction energy 6.0 kcal/mol)